Loss of ammonia, calculated (gas phase, no zero-point energy; closed-shell steps only; from a machine-learned potential)

(barrier; kcal/mol)
CC#COC(C)(C)CCN → C=CC(C)(C)OC#CC.N: 66.4 ± 0.7
C=C(F)CCC(C)N → C=CCCC(=C)F.N: 73.1 ± 0.6
C[C@H](CO)[C@](C)(N)ON → C=C(ON)C(C)CO.N: 79.5 ± 0.6
C[C@H](N)[C@@H](C)C(C)(C)C → C=CC(C)C(C)(C)C.N: 73.2 ± 0.6
C[C@]1(N)C[C@H](N)N1 → CC1=NC(N)C1.N: 60.0 ± 0.5
CCCC(N)(F)NCN → C=NC(N)(F)CCC.N: 54.9 ± 0.6
C[C@H](N)[C@@H](C)C(C)(C)C → C/C=C(/C)C(C)(C)C.N: 76.8 ± 0.6
CPC(C)CON → CPC(C)C=O.N: 65.5 ± 2.1
C/C(N)=C/CCN → C=C/C=C(/C)N.N: 70.0 ± 0.5
CPCC(=O)CCCN → C=CCC(=O)CPC.N: 74.3 ± 0.6